Easiest calculated reactions found for C=C(C)CBr, by partner (gas phase, electronic energies; relative to separate molecules; closed-shell steps only; ±0.5 kcal/mol)

barrier and reaction energy in kcal/mol
hydrogen chloride → CC(C)(Cl)CBr   36   -21
hydroxyborane → CC(CBr)CBO   13   -33
phenol → CC(C)(CBr)C1C=CC=CC1=O   33   -5
1-methoxybutadiene → CO[C@H]1C=CCC[C@@]1(C)CBr   23   -39
vinyl alcohol → CC(C)(CBr)CC=O   28   -31
isoprene → CC1=CCCC(C)(CBr)C1   24   -44
ozone → CC1(CBr)COOO1   3   -57
phosphine → C=C(C)C[PH3]Br   35   -2
methanethiol → CSC(C)(C)CBr   41   -24
hydrazine → CC(C)(CBr)NN   49   -24